Computed reactions and barriers (electronic energies, gas phase; from a machine-learned potential, ±0.4 kcal/mol)

reactant: C[C:1]1=CC=N[CH2:2]1
product: C[CH:1]1C=CN=[CH:2]1
bonds: broken C2–H3; formed C1–H3
barrier: 29.3 kcal/mol
reaction energy: 5.1 kcal/mol

reactant: CC1=CC=[N:1][CH2:2]1
product: Cc1cc[nH:1][cH:2]1
bonds: broken C2–H3; formed N1–H3
barrier: 35.6 kcal/mol
reaction energy: -12.8 kcal/mol

reactant: CC1=C[CH:1]=[N:2]C1
product: CC1=C[C:1][NH:2]C1
bonds: broken C1–H3; formed N2–H3
barrier: 79.0 kcal/mol
reaction energy: 34.8 kcal/mol

reactant: C1=C([CH3:1])C[N:2]=C1
product: C1=C[NH:2]CC1=[CH2:1]
bonds: broken C1–H3; formed N2–H3
barrier: 90.0 kcal/mol
reaction energy: 9.1 kcal/mol

reactant: C=[N:2]C(C)/N=C(/Cl)C#[CH:1]
product: C=[N+:2]1C(C)[N-]C(Cl)=C=[CH:1]1
bonds: formed C1–N2
barrier: 31.4 kcal/mol
reaction energy: 23.8 kcal/mol